Partners for C=C(C)CN=C=O: lowest calculated barriers found (gas phase, electronic energies; relative to separate molecules; closed-shell steps only; machine-learned potential, ±0.8 kcal/mol)

barrier and reaction energy in kcal/mol
1,3-butadiene → CC1(CN=C=O)CC=CCC1   23.6   -43.7
isoprene → CC1=CCCC(C)(CN=C=O)C1   26.2   -44.5
2-methoxybutadiene → COC1=CCCC(C)(CN=C=O)C1   26.5   -40.5
formic acid → CC(C)(CN=C=O)OC=O   31.4   -17.9
hydrogen cyanide → C/C(=C\N=C=O)CC=N   34.6   -11.9
ammonia → C=C(C)C/N=C(/N)O   35.6   -4.8
hydrogen fluoride → C=C(C)C/N=C(/O)F   37.7   2.9
imidazole → C/C(=C/N=C=O)CC1CNC=N1   44.9   -7.4
furan → C=C(C)C/N=C(/O)c1ccco1   65.3   -6.2
trimethylphosphine → C=C(C)CN(C(C)=O)P(C)C   73.2   -21.5